Computed activation energies (electronic energies, gas phase; closed-shell steps only; from a machine-learned potential)

OC(O)(/C=C\Cl)C[SiH3]
* O.O=C(/C=C\Cl)C[SiH3], activation energy 45.5 ± 0.6 kcal/mol  (loss of water)
* C=CCl.O=C(O)C[SiH3], activation energy 71.9 ± 0.6 kcal/mol
* C[SiH3].O=C(O)/C=C\Cl, activation energy 76.7 ± 0.6 kcal/mol


C[C@@H](Br)[C@@]1(N)C=C(Br)[C]O1
* CC(Br)/C(N)=C/C(Br)=C=O, activation energy 15.6 ± 2.1 kcal/mol  (ring opening)
* CC(Br)/C(N)=C/[C]Br.[C-]#[O+], activation energy 27.1 ± 0.7 kcal/mol  (retro-[3+2] cycloaddition)
* N[C@@]12C=C(Br)[C@@H](C[C@H]1Br)O2, activation energy 30.0 ± 0.7 kcal/mol


CC(CF)C(N)(N)O
* CC(CF)C(N)=O.N, activation energy 40.9 ± 0.6 kcal/mol  (loss of ammonia)
* CC(CF)C(=N)N.O, activation energy 44.7 ± 0.6 kcal/mol  (loss of water)
* CC(CF)C(=N)O.N, activation energy 55.0 ± 0.6 kcal/mol  (loss of ammonia)
* C=C(C)C(N)(N)O.F, activation energy 65.6 ± 0.6 kcal/mol  (loss of hydrogen fluoride)
* CCCF.NC(N)=O, activation energy 69.0 ± 0.6 kcal/mol


C=C(CC)C1=NCC1
* C=NC(=C)C(=C)CC, activation energy 37.4 ± 0.6 kcal/mol  (ring opening)
* C=C.C=C(C#N)CC, activation energy 57.8 ± 2.1 kcal/mol  (retro-[2+2] cycloaddition)
* CC/C(C)=C1\CC=N1, activation energy 82.1 ± 0.6 kcal/mol  ([1,5] hydrogen shift)


CC1NN1C
* C/C=[NH+]/[N-]C, activation energy 43.1 ± 0.4 kcal/mol  (ring opening)
* C/C=[N+](\C)[NH-], activation energy 45.1 ± 0.3 kcal/mol  (ring opening)


C=C(O)C(F)CCl
* CC(=O)C(F)CCl, activation energy 61.1 ± 0.5 kcal/mol  ([1,3] hydrogen shift)
* C=C(O)C(Cl)CF, activation energy 63.3 ± 0.5 kcal/mol
* C=C(O)/C=C\Cl.F, activation energy 66.1 ± 0.5 kcal/mol  (loss of hydrogen fluoride)
* C=C(O)C(=C)F.Cl, activation energy 69.6 ± 0.5 kcal/mol  (loss of hydrogen chloride)
* C=C(O)C(C)(F)Cl, activation energy 72.6 ± 0.5 kcal/mol
* C#CC(F)CCl.O, activation energy 82.8 ± 0.5 kcal/mol  (loss of water)